Computed reactions, easiest found (gas phase, no zero-point energy; reactants and products apart; closed-shell steps only; machine-learned potential)

CC(C)O[C@@H]1[C@H]2C[C@H]21
1. CC(C)OC1=CCC1; activation energy 254 ± 1 kJ/mol, energy change -101 ± 1 kJ/mol
2. CC(C)OC=C1CC1; activation energy 254 ± 1 kJ/mol, energy change -36 ± 1 kJ/mol
3. C=CC.O[C@H]1[C@@H]2C[C@H]12; activation energy 287 ± 1 kJ/mol, energy change 70 ± 1 kJ/mol

---

C/C=C(O)/C(=N\O)C(S)CC
1. C/C=C(\O)[C@]1(NO)S[C@H]1CC; activation energy 154 ± 3 kJ/mol, energy change 37 ± 3 kJ/mol
2. CC=C=C(N=O)C(S)CC.O; activation energy 256 ± 3 kJ/mol, energy change 177 ± 3 kJ/mol
3. CCC(O)=C=NO.CCC=S; activation energy 272 ± 3 kJ/mol, energy change 188 ± 3 kJ/mol
4. CCC(=O)/C(=N\O)C(S)CC; activation energy 275 ± 3 kJ/mol, energy change -28 ± 3 kJ/mol
5. C/C=C(O)/C(=C/CC)N=O.S; activation energy 296 ± 3 kJ/mol, energy change 151 ± 3 kJ/mol

---

CCN1CC(F)O1
1. C=NCC.O=CF; activation energy 153 ± 9 kJ/mol, energy change -139 ± 2 kJ/mol
2. CC[NH+]1C[C-](F)O1; activation energy 348 ± 2 kJ/mol, energy change 283 ± 2 kJ/mol
3. CCN(O)/C=C/F; activation energy 403 ± 2 kJ/mol, energy change 8 ± 2 kJ/mol

---

CC1=C(O)C1F.F[Si@H]1S[C@@H]1Cl
1. C[C@@]12[C@@H](Cl)S[Si@H](F)[C@]1(O)[C@H]2F; activation energy 114 ± 3 kJ/mol, energy change -246 ± 3 kJ/mol
2. C[C@@]1([Si@]2(F)S[C@@H]2Cl)[C@@H](O)[C@H]1F; activation energy 133 ± 4 kJ/mol, energy change -181 ± 3 kJ/mol

---

O/C=N\C1=COCCO1
1. O=C/N=C1\COCCO1; activation energy 100 ± 3 kJ/mol, energy change -15 ± 3 kJ/mol

---

CCCC(CN)/N=C(\C)CF
1. CCC[C@H]1CN[C@@](C)(CF)N1; activation energy 218 ± 3 kJ/mol, energy change -36 ± 3 kJ/mol
2. C.C=CC(CN)/N=C(\C)CF; activation energy 400 ± 9 kJ/mol, energy change 90 ± 3 kJ/mol